Loss of formic acid: 5 computed examples (gas phase, no zero-point energy; products apart; closed-shell steps only; from a machine-learned potential, ±0.03 eV)

barrier, reaction energy in eV
O=CO[C@@H]1N[C@H]1O>>O=CO.OC1C=N1  1.65  +0.90
C=C(C)CC(Cl)OC=O>>C=C(C)/C=C/Cl.O=CO  2.34  +0.53
C=C(C)C(N)C(O)O>>C=C(C)CN.O=CO  3.49  +0.24
C=C(CNCC)SOCO>>CCNCC(C)=S.O=CO  1.52  -1.00
C=C(C)CC(Cl)OC=O>>C=C(C)/C=C\Cl.O=CO  2.41  +0.63